Easiest computed reactions found for O=C1C=CC(=O)N1, by partner (electronic energies, gas phase; relative to separate molecules; products apart, ions in contact; machine-learned potential, ±3 kJ/mol)

| partner | products | barrier (kJ/mol) | reaction energy (kJ/mol) |
|---|---|---|---|
| methyl azide | CN1N=N[C@H]2C(=O)NC(=O)[C@H]21 | 63 | -104 |
| hydrazoic acid | O=C1NC(=O)[C@H]2N=NN[C@@H]12 | 72 | -91 |
| phenol | O=C1NC(=O)[C@H]2[C@@H]1[C@@H]1C=C[C@H]2C(O)=C1 | 113 | -19 |
| methanol | COC1(O)C=CC(=O)N1 | 165 | -4 |
| N,N-dimethylvinylamine | C=CN(C)C.O=C1C=CC(O)=N1 | 60 | 82 |
| dimethylborane | CB(C)C1CC(=O)NC1=O | 20 | -157 |
| hydrogen cyanide | N=COC1=NC(=O)C=C1 | 142 | 68 |
| pyridine | O=C1NC(=O)[C@H]2[C@@H]1[C@H]1C=C[C@@H]2N=C1 | 93 | -43 |
| hydrogen peroxide | O=C1C=CC(O)(OO)N1 | 148 | -13 |
| cyclopentadiene | O=C1NC(=O)[C@@H]2[C@H]1[C@@H]1C=C[C@H]2C1 | 35 | -137 |
| isoprene | CC1=CC[C@H]2C(=O)NC(=O)[C@H]2C1 | 67 | -188 |
| 1,3-butadiene | O=C1NC(=O)[C@H]2CC=CC[C@@H]12 | 65 | -186 |
| methylborane | CBC1CC(=O)NC1=O | -10 | -156 |
| imidazole | O=C1NC(=O)[C@@H]2[C@H]1[C@H]1C=N[C@@H]2N1 | 74 | -44 |
| dimethylamine | CN(C)C1(O)C=CC(=O)N1 | 129 | -13 |
| performic acid | O=C1C=CC(OC(O)OO)=N1 | 114 | 77 |
| vinyl alcohol | O=CCC1CC(=O)NC1=O | 99 | -149 |
| hydroxyborane | O=C1CC(BO)C(=O)N1 | 72 | -169 |
| methylamine | CNC1CC(=O)NC1=O | 142 | -90 |
| diazomethane | O=C1NC(=O)[C@H]2CN=N[C@@H]12 | 31 | -152 |
| trimethylamine | C[NH+](C)C.O=C1C=CC([O-])=N1 | 20 | 8 |
| hydroxylamine | NOC1(O)C=CC(=O)N1 | 160 | -6 |
| methanethiol | CSC1(O)C=CC(=O)N1 | 142 | -1 |
| pyrrole | O=C1NC(=O)[C@@H]2[C@H]1[C@@H]1C=C[C@H]2N1 | 74 | -36 |
| hydrazine | NNC1(O)C=CC(=O)N1 | 151 | -14 |
| ethanol | CCOC1(O)C=CC(=O)N1 | 158 | 0 |
| 1-methoxybutadiene | CO[C@H]1C=CC[C@@H]2C(=O)NC(=O)[C@H]12 | 62 | -178 |
| aniline | N[C@@]12C=C[C@@H](C=C1)[C@H]1C(=O)NC(=O)[C@H]12 | 89 | -9 |
| hydrogen fluoride | O=C1C=CC(O)(F)N1 | 140 | 12 |
| phosphaethene | CPOC1=NC(=O)C=C1 | 96 | -60 |